Easiest reactions found, calculated (electronic energies, gas phase; relative to separate molecules; products in contact; from a machine-learned potential)

reaction, barrier, reaction energy (kJ/mol)
C=C1C(=O)C(C)C1=S >> C=C(C#[O+])/C([S-])=C\C  173 ± 2  +155 ± 9
C=C1C(=O)C(C)C1=S >> C=C1C(=O)S/C1=C/C  186 ± 9  -51 ± 2
C=C1C(=O)C(C)C1=S >> C=C(C#[S+])/C([O-])=C\C  201 ± 9  +198 ± 9
C=C1C(=O)C(C)C1=S >> C=C1C(=O)C(C)=C1S  214 ± 2  -11 ± 2
C=C1C(=O)C(C)C1=S >> C=CC(=S)C(C)=C=O  299 ± 2  -23 ± 2
Br.NCc1ccc[nH]1 >> NCC1=[NH+]CC=C1.[Br-]  56 ± 2  +3 ± 2
Br.NCc1ccc[nH]1 >> NCC1(Br)CC=CN1  75 ± 2  -2 ± 2
Br.NCc1ccc[nH]1 >> NCC1=CCC(Br)N1  91 ± 2  -7 ± 2
Br.NCc1ccc[nH]1 >> NC[C@H]1NC=C[C@@H]1Br  98 ± 2  +10 ± 2
Nc1ccc[nH]1.c1cc[nH]c1 >> N=C1NC=C[C@H]1[C@@H]1CC=CN1  171 ± 3  +24 ± 3
Nc1ccc[nH]1.c1cc[nH]c1 >> N=C1NC=C[C@H]1[C@H]1C=CNC1  184 ± 3  +36 ± 3
Nc1ccc[nH]1.c1cc[nH]c1 >> NC1=C[C@H]([C@@H]2CC=CN2)C=N1  197 ± 3  +46 ± 3
Nc1ccc[nH]1.c1cc[nH]c1 >> N[C@H]1C=C[C@H](c2ccc[nH]2)N1  247 ± 3  -3 ± 3
Nc1ccc[nH]1.c1cc[nH]c1 >> NC1=C=C[C@H]([C@@H]2CC=CN2)N1  372 ± 3  +199 ± 3